Calculated reaction energies (gas phase, electronic energies; relative to separate molecules; products apart, ions in contact; closed-shell steps only; from a machine-learned potential)

{"reactant": "C=CC(C)C(=O)BC", "reactions_kcal_mol": [{"product": "C=CC(C)[BH-](C)C#[O+]", "reaction_energy": -10.5, "error": 0.6, "type": "[1,2] shift of a group"}, {"product": "CB1C(=O)[C@H](C)[C@H]1C", "reaction_energy": -2.6, "error": 0.6}, {"product": "C[C@H]1CBC(=O)[C@@H]1C", "reaction_energy": -12.2, "error": 0.6}, {"product": "C=C[C@H](C)[C@H]1OB1C", "reaction_energy": -18.9, "error": 0.6}, {"product": "C=C[C@H](C)[C@]1(C)BO1", "reaction_energy": -9.2, "error": 0.6}, {"product": "C=C/C(C)=C(/O)BC", "reaction_energy": -4.0, "error": 0.6, "type": "[1,3] hydrogen shift"}]}

{"reactant": "CC1C=CPS1.O[C@]12C[C@H]1N2F", "reactions_kcal_mol": [{"product": "C[C@H]1SPC[C@H]1O[C@]12C[C@H]1N2F", "reaction_energy": -21.1, "error": 0.9, "type": "addition"}]}

{"reactant": "CC(F)/C=C(\\C#N)C(P)=C=O", "reactions_kcal_mol": [{"product": "CC(F)/C=C(\\C#N)C(=P)C=O", "reaction_energy": 1.3, "error": 0.8, "type": "[1,3] hydrogen shift"}, {"product": "C/C=C/C(C#N)=C(/P)C(=O)F", "reaction_energy": -14.3, "error": 0.8, "type": "[1,5] shift of a group"}]}

{"reactant": "C=CC(=O)/C(Br)=N/C", "reactions_kcal_mol": [{"product": "Br.C=CC([O-])=C=[N+]=C", "reaction_energy": 48.2, "error": 0.6, "type": "loss of hydrogen bromide"}, {"product": "C/N=C(\\Br)C1=CCO1", "reaction_energy": 25.8, "error": 0.6, "type": "ring closure (ring of 4)"}, {"product": "C=[N+]=C(Br)/C([O-])=C\\C", "reaction_energy": 51.2, "error": 2.1, "type": "[1,6] hydrogen shift"}]}

{"reactant": "B/C=C(\\N)O.CB(S)C=O", "reactions_kcal_mol": [{"product": "BOC(/C=C(\\N)O)B(C)S", "reaction_energy": -35.4, "error": 0.7}]}

{"reactant": "CC(C)(C)[N+]#CCCCl", "reactions_kcal_mol": [{"product": "C=CC#[N+]C(C)(C)C.Cl", "reaction_energy": 14.5, "error": 0.6, "type": "loss of hydrogen chloride"}, {"product": "CC(C)(C)C#[N+]CCCl", "reaction_energy": 3.2, "error": 0.6}, {"product": "C[C+](C)C/N=C/CCCl", "reaction_energy": 40.5, "error": 0.6}, {"product": "C[N+]1=C(CCCl)C1(C)C", "reaction_energy": 25.2, "error": 0.6}]}